Easiest reactions found, calculated (gas phase, electronic energies; reactants and products apart; closed-shell steps only)

reaction, barrier, reaction energy (kcal/mol)
C=NOCO.CC/C(S)=C/N >> CCC(=S)C(N)CNOCO  19.9 ± 0.8  -10.1 ± 0.8
C=NOCO.CC/C(S)=C/N >> CCC(=S)C(N)N(C)OCO  22.7 ± 0.8  -9.5 ± 0.8
C=NOCO.CC/C(S)=C/N >> C=NC(N)C(=S)CC.OCO  41.0 ± 2.1  -26.1 ± 0.8
C[C@H](N)[C@@H]1OC1(C)C >> CC(C)C(=O)C(C)N  59.6 ± 2.1  -21.1 ± 0.6
C[C@H](N)[C@@H]1OC1(C)C >> C=C(C)[C@@H](O)[C@H](C)N  59.6 ± 0.6  -7.7 ± 0.6
C[C@H](N)[C@@H]1OC1(C)C >> C/C(N)=C/C(C)(C)O  67.6 ± 0.6  -15.7 ± 0.6
C[C@H](N)[C@@H]1OC1(C)C >> C=CC1OC1(C)C.N  76.1 ± 0.6  +16.7 ± 0.6
CS/C=C(\C)C(CS)SC >> CS[C@H]1SC[C@H](SC)[C@@H]1C  50.8 ± 2.1  -16.8 ± 0.7
CS/C=C(\C)C(CS)SC >> C.C=C(C=S)C(CS)SC  69.9 ± 0.7  +16.5 ± 0.7
CS/C=C(\C)C(CS)SC >> C=S.CS/C=C(\C)CSC  79.0 ± 0.7  +26.0 ± 0.7
CS/C=C(\C)C(CS)SC >> CS/C=C(/C)C(SC)SC  79.0 ± 0.7  -0.3 ± 0.7
C[C@@H](N)[C@H](C)O.O=C=NC(=O)S >> C[C@@H](N)[C@H](C)OC(=O)/N=C(\O)S  7.3 ± 0.8  -15.9 ± 0.8
C[C@@H](N)[C@H](C)O.O=C=NC(=O)S >> C[C@H](O)[C@H](N)CO/C(S)=N\C=O  75.2 ± 0.8  +16.5 ± 0.8